Calculated reactions, lowest barriers found (gas phase, no zero-point energy; reactants and products apart; closed-shell steps only; machine-learned potential)

Reactant: CB(O)CBr.C[C@@H]1C[C@@H](S)O1
Product: CB(O)S[C@@H]1C[C@@H](C)O1.CBr
Reaction energy: -0.67 ± 0.03 eV
Barrier: 1.92 ± 0.03 eV

---

Reactant: CO[C@@H](N)[C@H](O)[C@@H]1C[C@@H]1C
Product: CO.C[C@H]1C[C@H]1[C@@H](O)C=N
Reaction energy: 0.87 ± 0.03 eV
Barrier: 2.97 ± 0.03 eV

Reactant: CO[C@@H](N)[C@H](O)[C@@H]1C[C@@H]1C
Product: CO[C@@H]([NH3+])[C-](O)[C@@H]1C[C@@H]1C
Reaction energy: 3.29 ± 0.03 eV
Barrier: 3.40 ± 0.03 eV

Reactant: CO[C@@H](N)[C@H](O)[C@@H]1C[C@@H]1C
Product: CO[C@@H](N)/C=C1\C[C@@H]1C.O
Reaction energy: 1.07 ± 0.03 eV
Barrier: 3.43 ± 0.03 eV

Reactant: CO[C@@H](N)[C@H](O)[C@@H]1C[C@@H]1C
Product: CC1CC1.COC(N)C=O
Reaction energy: 0.84 ± 0.03 eV
Barrier: 3.81 ± 0.03 eV

---

Reactant: C=C1ON(C)CP1
Product: C=NCPC(C)=O
Reaction energy: -1.49 ± 0.02 eV
Barrier: 1.28 ± 0.09 eV

---

Reactant: C#C[C@H]1[C@H]2C[C@@H]12.CC1C=CC=N1
Product: C=C([C@@H]1[C@@H]2C[C@@H]21)[C@@H]1C=CC(C)=N1
Reaction energy: -1.81 ± 0.04 eV
Barrier: 1.20 ± 0.04 eV

Reactant: C#C[C@H]1[C@H]2C[C@@H]12.CC1C=CC=N1
Product: C#C[C@]1([C@@H]2C=CN[C@@H]2C)[C@@H]2C[C@@H]21
Reaction energy: -0.65 ± 0.04 eV
Barrier: 2.63 ± 0.04 eV

Reactant: C#C[C@H]1[C@H]2C[C@@H]12.CC1C=CC=N1
Product: C#C[C@H]1[C@@H]2[C@H]1[C@H]2[C@@H]1C=CN[C@H]1C
Reaction energy: -0.60 ± 0.04 eV
Barrier: 2.70 ± 0.04 eV

---

Reactant: C=C1N/C(=N\CC)C(C)(Cl)O1
Product: C=c1[nH]/c(=N\CC)c(=C)o1.Cl
Reaction energy: 0.79 ± 0.03 eV
Barrier: 1.83 ± 0.03 eV

Reactant: C=C1N/C(=N\CC)C(C)(Cl)O1
Product: C=C(Cl)N/C(=N\CC)C(C)=O
Reaction energy: 0.31 ± 0.03 eV
Barrier: 2.61 ± 0.03 eV

Reactant: C=C1N/C(=N\CC)C(C)(Cl)O1
Product: C=C(Cl)/C(=N/CC)NC(C)=O
Reaction energy: -0.08 ± 0.03 eV
Barrier: 2.69 ± 0.04 eV

Reactant: C=C1N/C(=N\CC)C(C)(Cl)O1
Product: C=C.C=C1NC(=N)C(C)(Cl)O1
Reaction energy: 0.93 ± 0.03 eV
Barrier: 3.19 ± 0.03 eV

Reactant: C=C1N/C(=N\CC)C(C)(Cl)O1
Product: C/C=N\[C@@]12N[C@]1(C)O[C@]2(C)Cl
Reaction energy: 1.59 ± 0.03 eV
Barrier: 3.51 ± 0.03 eV

Reactant: C=C1N/C(=N\CC)C(C)(Cl)O1
Product: C=C=N/C(=N\CC)C(C)(O)Cl
Reaction energy: 0.93 ± 0.03 eV
Barrier: 3.61 ± 0.03 eV

Reactant: C=C1N/C(=N\CC)C(C)(Cl)O1
Product: C#CN/C(=N\CC)C(C)(O)Cl
Reaction energy: 1.52 ± 0.03 eV
Barrier: 4.12 ± 0.03 eV

---

Reactant: C=C(C#CC)C(O)=C1CC1
Product: C=C1CCC(C#CC)=C1O
Reaction energy: -1.75 ± 0.02 eV
Barrier: 1.78 ± 0.09 eV

Reactant: C=C(C#CC)C(O)=C1CC1
Product: C=C=C=C(C)C(O)=C1CC1
Reaction energy: 0.36 ± 0.02 eV
Barrier: 3.08 ± 0.02 eV

Reactant: C=C(C#CC)C(O)=C1CC1
Product: C=C1C(=C2CC2)O/C1=C/C
Reaction energy: 0.09 ± 0.02 eV
Barrier: 3.31 ± 0.02 eV

Reactant: C=C(C#CC)C(O)=C1CC1
Product: CC#C/C(C)=C(/O)C1=CC1
Reaction energy: 0.49 ± 0.02 eV
Barrier: 3.34 ± 0.02 eV

Reactant: C=C(C#CC)C(O)=C1CC1
Product: C=CC#CC.O=C=C1CC1
Reaction energy: 0.95 ± 0.02 eV
Barrier: 4.14 ± 0.02 eV

---

Reactant: CCC(C)N=N.SC1NC=CO1
Product: CC[C@@H](C)N(N)[C@@H]1C=N[C@H](S)O1
Reaction energy: -1.15 ± 0.04 eV
Barrier: 1.05 ± 0.04 eV

Reactant: CCC(C)N=N.SC1NC=CO1
Product: CC[C@@H](C)N(N)[C@H]1C=N[C@H](S)O1
Reaction energy: -1.05 ± 0.04 eV
Barrier: 1.20 ± 0.04 eV

---

Reactant: C=C(S)CC.O/C=N/CO
Product: C=C(S)CC.O=CNCO
Reaction energy: -0.60 ± 0.03 eV
Barrier: 0.16 ± 0.03 eV

Reactant: C=C(S)CC.O/C=N/CO
Product: CCC(C)(S)N(C=O)CO
Reaction energy: -1.33 ± 0.03 eV
Barrier: 1.35 ± 0.03 eV

Reactant: C=C(S)CC.O/C=N/CO
Product: CC[C@@H](S)C[C@H](O)/N=C/O
Reaction energy: -1.11 ± 0.03 eV
Barrier: 1.47 ± 0.03 eV

Reactant: C=C(S)CC.O/C=N/CO
Product: C/C=C(\S)CC(O)NCO
Reaction energy: -0.54 ± 0.03 eV
Barrier: 1.49 ± 0.03 eV

Reactant: C=C(S)CC.O/C=N/CO
Product: C=N[C@@H](O)C[C@](O)(S)CC
Reaction energy: -0.68 ± 0.03 eV
Barrier: 2.53 ± 0.03 eV